Computed reactions, easiest found (gas phase, electronic energies; machine-learned potential, ±1.2 kcal/mol)

O=C1NC(=O)[C@H](c2ccncc2)[C@H]1C(F)(F)F

| product | reaction energy (kcal/mol) | barrier (kcal/mol) |
|---|---|---|
| O=C1N=C(O)[C@H](c2ccncc2)[C@H]1C(F)(F)F | 14.9 | 54.1 |
| O=C1N=C(O)[C@H](C(F)(F)F)[C@H]1c1ccncc1 | 15.7 | 54.9 |
| O=C1NC(=O)C(C(F)(F)F)/C1=C1\C=CN=CC1 | 23.2 | 88.0 |